Computed barriers for different R in [R]C=C with hydroxylamine (addition) (gas phase, no zero-point energy; relative to separate molecules; closed-shell steps only; lowest routes found; machine-learned potential, ±0.4 kcal/mol)

R = fluoro: C=CF.NO → CC(F)ON

| R | barrier relative to R = H (kcal/mol) | reaction energy (kcal/mol) |
|---|---|---|
| methoxy | -8.5 | -21.2 |
| acetoxy | -7.3 | -25.3 |
| methyl | -5.7 | -19.9 |
| fluoro | -5.6 | -29.1 |
| H | 0.0 | -19.0 |
(R = H: 53.0 kcal/mol)